Isomers by computed energy, kJ/mol (gas phase, no zero-point energy; best shapes found; from a machine-learned potential, ±3 kJ/mol)

isomer,energy
C=N[C@@]1(F)SSC[C@H]1Cl,0
F/C(=N\CCl)C1CSS1,31
C=N[C@](F)(Cl)[C@@H]1CSS1,47